Easiest reactions found, calculated (gas phase, no zero-point energy; relative to separate molecules; machine-learned potential, ±4 kJ/mol)

**CCC([SiH3])S.N=C1OC(=O)C1=O**

| product | barrier (kJ/mol) | reaction energy (kJ/mol) |
|---|---|---|
| CC[C@@H]([SiH3])S[C@@]1(O)C(=N)OC1=O | 115 | -86 |
| CCC(S)C(=O)C(=O)C(=N)O[SiH3] | 225 | -207 |
| CCC(S)[SiH2]OC1=C(O)OC1=N | 247 | -92 |

* * *

**CC#CC(C#CC)=NNS**

| product | barrier (kJ/mol) | reaction energy (kJ/mol) |
|---|---|---|
| CC#CC(=C=C(C)S)N=N | 152 | -15 |
| CC#CC(C#CC)=[NH+]N[S-] | 155 | 72 |